Computed reactions and their energies (gas phase, electronic energies; reactants and products apart; ±2 kJ/mol)

C[C@@H](O)[C@@H](C)C#N

| product | reaction energy (kJ/mol) | kind |
|---|---|---|
| CC=C=N.CC=O | 177 | loss of acetaldehyde |
| C/C=C(\C)C#N.O | 51 | loss of water |
| C=CO.CC=C=N | 215 |  |
| C=CC(C)C#N.O | 70 | loss of water |
| CC=O.CCC#N | 62 | loss of acetaldehyde |
| CC(=C=N)C(C)O | 112 |  |
| C.CC(C#N)C=O | 65 | loss of methane |

NCC(=S)C/C=C\Cl

| product | reaction energy (kJ/mol) | kind |
|---|---|---|
| S=C1CNC(CCl)C1 | -55 |  |
| N/C=C(/S)C/C=C\Cl | -14 | [1,3] hydrogen shift |
| C=CC(Cl)C(=S)CN | 11 | [1,3] shift of a group |
| C=N.S=CC/C=C\Cl | 113 |  |

OC/C=C/CO.S=C1CC=C1S

| product | reaction energy (kJ/mol) | kind |
|---|---|---|
| O/C=C/[C@@H](CO)S[C@H]1CC=C1S | -79 | addition |
| OC[C@@H]1[C@@H](CO)SC2=C(S)[C@@H]1C2 | 6 | [4+2] cycloaddition |
| OCC[C@@H](CO)[C@@]1(S)C=CC1=S | -82 | addition |
| OCCC(CO)SC1=CC=C1S | 62 | addition |
| OC/C=C/COSC1=C(S)CC1 | -13 | addition |